Computed reactions, easiest found (gas phase, no zero-point energy; products apart, ions in contact; machine-learned potential, ±0.03 eV)

From COC(C)(O)/C=C/NO
  COC(C)(O)C/C=[NH+]\[O-]   energy change -0.35 eV; barrier 1.48 eV  ([1,4] hydrogen shift)
  CC(=O)/C=C/NO.CO   energy change +0.26 eV; barrier 1.89 eV  (loss of methanol)
  C/C(O)=C/CNO.C=O   energy change +0.56 eV; barrier 2.12 eV  (loss of formaldehyde)
  COC(C)(O)/C=C/[NH2+][O-]   energy change +1.14 eV; barrier 2.28 eV  ([1,2] hydrogen shift)
  C=C(O)/C=C/NO.CO   energy change +0.79 eV; barrier 2.94 eV  (loss of methanol)
  C=CNO.COC(C)=O   energy change -0.09 eV; barrier 2.96 eV
  COC(C)=C=CNO.O   energy change +1.33 eV; barrier 3.29 eV  (loss of water)
  C=C(/C=C/NO)OC.O   energy change +0.60 eV; barrier 3.32 eV  (loss of water)
From C#CC(Br)(N=C)PC
  Br.C#C/C(N=C)=P\C   energy change +0.51 eV; barrier 1.20 eV  (loss of hydrogen bromide)
  Br.C#C/C(N=C)=P/C   energy change +0.55 eV; barrier 1.20 eV  (loss of hydrogen bromide)
  C#CC(C)(N=C)PBr   energy change -0.74 eV; barrier 1.74 eV
  C#N.C=C=C(Br)PC   energy change -0.10 eV; barrier 1.86 eV  (loss of hydrogen cyanide)
  C#C/C([NH+]=C)=P/C.[Br-]   energy change +0.21 eV; barrier 2.10 eV  (loss of bromide)
  C=C=C(Br)N=C.C=P   energy change +1.13 eV; barrier 2.11 eV
  C#C/C(Br)=N\CPC   energy change -0.09 eV; barrier 2.14 eV  ([1,3] shift of a group)